Loss of propene: 6 computed examples (electronic energies, gas phase; closed-shell steps only; ±2 kJ/mol)

(barrier; kJ/mol)
C=CCP(=O)(O)O | C=CC.O=P(=O)O | 166
CCCOCC(C)=N | C=CC.CC(=N)CO | 302
COCC(=O)C(=O)C(C)C | C=CC.COCC(=O)C=O | 327
C=CCN[SiH](C)F | C=CC.C[Si](=N)F | 278
C=C(C)C(C)(N)OCO | C=CC.CC(=N)OCO | 402
CCCC(C)C(C)=O | C/C=C(/C)O.C=CC | 263